Calculated reaction energies (electronic energies, gas phase; relative to separate molecules; products apart, ions in contact; from a machine-learned potential, ±0.7 kcal/mol)

Reactions of C=CN(C)C.CC(Br)OC(F)(F)F

| product | reaction energy (kcal/mol) | kind |
|---|---|---|
| C=C[N+](C)(C)C(C)OC(F)(F)F.[Br-] | 3.5 | substitution at carbon |
| CN(C)CCCC(Br)OC(F)(F)F | -19.5 | addition |

Reactions of C[C@](Cl)(O[C@H]1NS1)[C@@H](N)S

| product | reaction energy (kcal/mol) | kind |
|---|---|---|
| C[C@](Cl)(O[C@H]1NS1)[C@@H]([NH3+])[S-] | 16.9 | [1,3] hydrogen shift |
| C/C(OC1NS1)=C(\N)S.Cl | 18.6 | loss of hydrogen chloride |
| C=C(O[C@H]1NS1)[C@@H](N)S.Cl | 20.1 | loss of hydrogen chloride |
| C[C@@](Cl)(C=N)O[C@H]1NS1.S | 18.4 | loss of hydrogen sulfide |
| C[C@](Cl)(OC(=N)S)[C@@H](N)S | -23.0 |  |

Reactions of C=CCC(Br)C1CCC1

| product | reaction energy (kcal/mol) | kind |
|---|---|---|
| Br.C=C/C=C/C1CCC1 | 18.2 | loss of hydrogen bromide |
| Br.C=CCC=C1CCC1 | 23.6 | loss of hydrogen bromide |
| C=CCC(Br)/C=C/CC | -3.9 |  |